Isomers by computed energy, eV (gas phase, electronic energies; best shapes found; machine-learned potential)

O=C1N=C(/C=N/O)OC1=O  0.00
O=N/C=C1\NC(=O)C(=O)O1  0.26 ± 0.03
O=NCC1=NC(=O)C(=O)O1  0.80 ± 0.03

---

CC1=C2CCSC12Cl  0.00
CC12SCCC1=C2Cl  0.16 ± 0.03
CC1=C(CC=S)C1Cl  0.17 ± 0.03
CC1=C([C]Cl)CCS1  0.18 ± 0.03
C=C1C(Cl)=C1CCS  0.69 ± 0.03

---

C=C(F)c1nnc(Br)n1C  0.00
CN1C(Br)=NC2(F)CN=C12  1.34 ± 0.03
CN(C(=N)Br)C1=C(F)C=N1  2.43 ± 0.03
CN1C(Br)=NN2CC(F)=C21  2.49 ± 0.03

---

C=C1COC(F)=CC1(F)NF  0.00
OC[C@]1(CF)N[C@]1(F)C#CF  0.91 ± 0.03
C=C(CO)C(F)(C#CF)NF  2.38 ± 0.03

---

CN(O)C1CCC(C)(C)C1=O  0.00
C=C(C)C(=O)C(CC)N(C)O  0.74 ± 0.03
C=C1C[C@]1(O)[C@@H](CC)N(C)O  2.25 ± 0.03

---

COS/N=C(/N)C#CC(N)[SiH3]  0.00
COC(=C=C(N)N=S)C(N)[SiH3]  0.49 ± 0.09
CO/C(=C\C(N)=[N+]=S)C(N)[SiH2-]  0.74 ± 0.09
C=[O+]/C(=C/C(N)=N\[S-])C(N)[SiH3]  0.96 ± 0.09